Computed reactions, easiest found (gas phase, electronic energies; relative to separate molecules; products apart, ions in contact)

From C/C=[O+]\[B-](F)(F)F
→ C=COB(F)F.F: Ea = 36.3 ± 0.5 kcal/mol, ΔE 24.2 ± 0.5 kcal/mol
From CO[C@@H]1CS[C@]1(C)Br
→ Br.C=C1SCC1OC: Ea = 41.4 ± 0.6 kcal/mol, ΔE 22.4 ± 0.6 kcal/mol
→ C=C(Br)C(CS)OC: Ea = 57.8 ± 2.1 kcal/mol, ΔE 5.9 ± 0.6 kcal/mol
→ COC1=C(C)[SH+]C1.[Br-]: Ea = 76.1 ± 0.6 kcal/mol, ΔE 38.5 ± 0.7 kcal/mol
From NS/C=C1/CC1/N=N\O
→ NS/C=C/C/C=N\N=O: Ea = 39.4 ± 0.7 kcal/mol, ΔE -9.4 ± 0.6 kcal/mol
→ CC(=C/SN)/C=N/N=O: Ea = 43.2 ± 0.7 kcal/mol, ΔE -19.5 ± 0.6 kcal/mol
From C[C@@](F)(S)[C@](C)(F)Br
→ CC(=S)C(C)(F)Br.F: Ea = 44.6 ± 0.6 kcal/mol, ΔE 9.9 ± 0.6 kcal/mol
→ Br.C=C(F)C(C)(F)S: Ea = 52.5 ± 0.6 kcal/mol, ΔE 22.1 ± 0.6 kcal/mol
→ C=C(S)C(C)(F)Br.F: Ea = 58.2 ± 0.6 kcal/mol, ΔE 13.4 ± 0.6 kcal/mol
→ C=C(Br)C(C)(F)S.F: Ea = 64.9 ± 0.6 kcal/mol, ΔE 16.1 ± 0.6 kcal/mol
→ C=C(F)C(C)(F)Br.S: Ea = 70.4 ± 0.6 kcal/mol, ΔE 22.8 ± 0.6 kcal/mol
From CC/C(=N/O)C1C=NC1
→ C=N/C=C/C(CC)=N\O: Ea = 30.8 ± 0.6 kcal/mol, ΔE -8.6 ± 0.6 kcal/mol
→ CC[C@@]1(N=O)[C@@H]2CN[C@@H]21: Ea = 43.3 ± 0.7 kcal/mol, ΔE 31.1 ± 0.7 kcal/mol
→ C#N.C=C/C(CC)=N\O: Ea = 53.0 ± 2.1 kcal/mol, ΔE -2.8 ± 0.7 kcal/mol
→ C#[N+]C/C=C(/CC)[N-]O: Ea = 62.2 ± 2.1 kcal/mol, ΔE 60.4 ± 2.1 kcal/mol
→ CC/C(=C\C=N/C)N=O: Ea = 63.2 ± 0.7 kcal/mol, ΔE 7.9 ± 2.1 kcal/mol
→ C=NC/C=C(/CC)N=O: Ea = 63.9 ± 0.6 kcal/mol, ΔE 11.1 ± 0.6 kcal/mol
→ C[C@@H]1/C(=N/O)[C@H]2CN[C@@H]12: Ea = 64.4 ± 0.6 kcal/mol, ΔE 9.5 ± 0.6 kcal/mol
→ C=NC/C=C(\CC)N=O: Ea = 65.6 ± 0.6 kcal/mol, ΔE 10.8 ± 0.7 kcal/mol
From N=C(N)C(=O)F.NC#CC=O
→ N=C=C(C=O)C(O)(F)C(=N)N: Ea = 22.3 ± 0.8 kcal/mol, ΔE -26.0 ± 0.8 kcal/mol
→ NC(=C=C=O)C(N)(N)C(=O)F: Ea = 25.5 ± 0.8 kcal/mol, ΔE -27.1 ± 0.8 kcal/mol
→ N=C(NC(N)=C=CO)C(=O)F: Ea = 33.2 ± 0.8 kcal/mol, ΔE -13.0 ± 0.8 kcal/mol
→ NC1=C=CONC1(N)C(=O)F: Ea = 58.5 ± 0.8 kcal/mol, ΔE 38.1 ± 0.8 kcal/mol